Loss of chloride, calculated (gas phase, electronic energies; products in contact; closed-shell steps only; machine-learned potential, ±2 kJ/mol)

(barrier, reaction energy; kJ/mol)
C#CCC(Cl)CC[N+](=O)[O-] | C#CCC1CC[N+](=O)O1.[Cl-] | 284 | +139
NC(=O)CCCCl | C=CCC(=[NH2+])O.[Cl-] | 258 | +117
C=C(Cl)CC[O-] | C#CCCO.[Cl-] | 34 | -92
O=[N+]([O-])CCC(S)Cl | O=[N+](O)CCC=S.[Cl-] | 205 | +194
CN(C)CCCCl | C[N+]1(C)CCC1.[Cl-] | 249 | +96
C=C(CCl)CC[O-] | C=C1CCOC1.[Cl-] | 26 | -152
CN(C)C(Cl)CCC#N | C[NH+](C)/C=C\CC#N.[Cl-] | 296 | +133
CN(C)CCCCl | C=CC[NH+](C)C.[Cl-] | 257 | +23
C=CCC([O-])CCl | C=CCC1CO1.[Cl-] | 27 | -48
CP(C)C(Cl)CC[N+](=O)[O-] | CP(C)C1CC[N+](=O)O1.[Cl-] | 286 | +157